Loss of acetaldehyde, calculated (electronic energies, gas phase; products apart; closed-shell steps only; machine-learned potential, ±0.6 kcal/mol)

reaction energy in kcal/mol
CC(O)N(CO)CC#N>>CC=O.N#CCNCO  14
CO[Si](F)(CO)C(C)=O>>CC=O.CO[Si]1(F)CO1  15
CC/N=C(/C=N)C(C)=O>>CC=O.CCN=C=C=N  54
C[C@@H](O)[C@](O)([SiH3])CN>>CC=O.NCC(O)[SiH3]  20
CCO/C=C(\C)COCC>>C=C(C)COCC.CC=O  7
C[C@@H](O)S[C@@H](C)C#CCl>>CC(S)C#CCl.CC=O  16
CC(O)CSC=N>>CC=O.CSC=N  16